Isomers by computed energy, kcal/mol (gas phase, no zero-point energy; best shapes found)

isomer,energy
C/C(C=S)=C\CC(C)C,0.0
C/C(C=S)=C/CC(C)C,1.5 ± 0.6
CC1=CSC1CC(C)C,4.8 ± 0.6

---

isomer,energy
C/C=C/C(F)=C\C(=O)F,0.0
CC1C=C(F)/C1=C(\O)F,37.6 ± 0.6
C/C=C/C(F)=C=C(O)F,43.9 ± 0.6
CC(O)/C=C(/F)C#CF,65.7 ± 0.6

---

isomer,energy
C[C@@H]1CNC(=O)C2=N[C@@H]21,0.0
C[C@@H]1CN=C(O)C2=N[C@@H]21,12.2 ± 0.6
CC1=CN=C=C(O)NC1,21.7 ± 0.6
C[C@H](CN=C=O)[C@@H]1[C]N1,30.3 ± 0.6
C[C@@H]1C=[NH+]C([O-])=C2N[C@@H]21,44.5 ± 2.1

---

isomer,energy
CC#CC/C=C/O,0.0
CC1=C2CC2CO1,19.6 ± 0.3
C=C1C(=C)C1CO,19.9 ± 0.3
C=C=C1CC1CO,20.2 ± 0.3

---

isomer,energy
C=NC(C)(C#CC)CS,0.0
C=NSCC(C)=C=CC,5.1 ± 0.7
CC#CC1(C)CSN1C,14.4 ± 0.6
CC1=[C-]C2(C)CS[N+]12C,56.9 ± 0.6
CC#CC1(C)[CH-]S[NH+]1C,76.9 ± 0.6

---

isomer,energy
CC(C)C(/C=N/S)CO,0.0
CC(C)/C(=C/NS)CO,5.2 ± 0.6
CC(C)C(/C=[NH+]/[S-])CO,6.2 ± 0.6
CC(C)[C@@H]1CO[C@@H]1NS,11.7 ± 0.6